Calculated reaction energies (gas phase, electronic energies; products apart, ions in contact; closed-shell steps only; from a machine-learned potential)

CC(O)/C(CCF)=[C:2](/[CH3:1])[Br:3]>>CC(O)C(CCF)=[C:2]=[CH2:1].[BrH:3]
broken C1–H4, C2–Br3; formed Br3–H4
ΔE = 136 ± 3 kJ/mol

C/C(Br)=C(/C(C)O)[CH2:1][CH2:2][F:3]>>C/C(Br)=C(/C(C)O)[CH:1]=[CH2:2].[FH:3]
broken C1–H4, C2–F3; formed F3–H4
ΔE = 52 ± 3 kJ/mol

C/C(Br)=C(\CCF)[CH:1]([CH3:2])[OH:3]>>C/C(Br)=C(\CCF)[CH:1]=[CH2:2].[OH2:3]
broken C1–O3, C2–H4; formed O3–H4
ΔE = 49 ± 3 kJ/mol

CC(O)/C(=C(\Br)[CH3:1])[CH2:2][CH2:3]F>>CC(O)C(C(Br)=[CH2:1])=[CH2:2].F[CH3:3]
broken C1–H4, C2–C3; formed C3–H4
ΔE = 114 ± 3 kJ/mol

C/C(Br)=[C:1](\CCF)[CH:2](C)[OH:3]>>C/C(Br)=[CH:1]\CCF.C[CH:2]=[O:3]
broken C1–C2, O3–H4; formed C1–H4
ΔE = 63 ± 3 kJ/mol

C[CH:2](/C(CCF)=C(\Br)[CH3:1])[OH:3]>>C/[CH:2]=C(/CCF)C(Br)=[CH2:1].[OH2:3]
broken C1–H4, C2–O3; formed O3–H4
ΔE = 61 ± 3 kJ/mol

CC[C:1]1([Br:2])[CH2:3][N:4]1C>>CC/[C:1]([CH2:3][Br:2])=[N:4]/C
broken C1–Br2, C3–N4; formed Br2–C3
ΔE = -63 ± 2 kJ/mol

CC[C:1]1([Br:2])C[N:3]1[CH3:4]>>CC[C:1]1=[N:3]C1.[Br:2][CH3:4]
broken C1–Br2, N3–C4; formed Br2–C4
ΔE = 93 ± 2 kJ/mol

CC[C:1]1([Br:2])N(C)[CH2:3]1>>CC[C:1]1=[CH:3]N1C.[BrH:2]
broken C1–Br2, C3–H4; formed Br2–H4
ΔE = 240 ± 2 kJ/mol

CCC1(Br)[CH2:1][N:2]1[CH3:3]>>CCC(Br)([CH3:1])[N:2]=[CH2:3]
broken C1–N2, C3–H4; formed C1–H4
ΔE = -82 ± 2 kJ/mol

C[CH2:1][C:2]1([Br:3])C[N:4]1C>>C/[CH:1]=[C:2]1\C[NH+:4]1C.[Br-:3]
broken C1–H5, C2–Br3; formed N4–H5
ΔE = 143 ± 2 kJ/mol

C=C(N)/C(=N/[CH3:1])[CH:2](C)[Cl:3]>>C=C(N)/C(N=[CH2:1])=[CH:2]\C.[ClH:3]
broken C1–H4, C2–Cl3; formed Cl3–H4
ΔE = 73 ± 3 kJ/mol

C/N=[C:2](/C(N)=[CH2:1])[CH:3](Cl)[CH3:4]>>CN=[C:2]=C(N)[CH3:1].Cl[CH:3]=[CH2:4]
broken C2–C3, C4–H5; formed C1–H5
ΔE = 171 ± 3 kJ/mol

C/N=C(/C(=[CH2:1])[NH2:2])C(C)Cl>>C/N=C(/C(=[CH-:1])[NH3+:2])C(C)Cl
broken C1–H3; formed N2–H3
ΔE = 252 ± 3 kJ/mol

C=C(N)/[C:1](=[N:2]/C)[CH:3]([CH3:4])[Cl:5]>>C=C(N)[C:1]([NH:2]C)([CH:3]=[CH2:4])[Cl:5]
broken C3–Cl5, C4–H6; formed C1–Cl5, N2–H6
ΔE = 24 ± 3 kJ/mol

C1=C2OCC=C2[O:3][CH:2]1[NH2:1]>>C1=C([OH:3])/C(=C\[CH:2]=[NH:1])OC1
broken N1–H4, C2–O3; formed O3–H4
ΔE = -31 ± 3 kJ/mol

N[CH:1]1C=C2OC[CH:2]=C2O1>>N[c:1]1cc2c(o1)[CH2:2]CO2
broken C1–H3; formed C2–H3
ΔE = 5 ± 3 kJ/mol

C1=C2OC[CH:3]=C2[O:4][CH:2]1[NH2:1]>>C(=C1\OC[CH2:3]C1=[O:4])/[CH:2]=[NH:1]
broken N1–H5, C2–O4; formed C3–H5
ΔE = -25 ± 3 kJ/mol

C1=C2OC[CH:3]=C2O[CH:2]1[NH2:1]>>c1c2c(o[cH:2]1)[CH:3]([NH2:1])CO2
broken N1–C2; formed N1–C3
ΔE = 21 ± 3 kJ/mol

CC(C(CO)=[C:2]=O)=[CH2:1]>>CC1=C(CO)[C:2](=O)[CH2:1]1
formed C1–C2
ΔE = -3 ± 1 kJ/mol

C=C(C)[C:1](=C=[O:2])[CH2:3][OH:4]>>C=C(C)[C:1]#C[OH:2].[CH2:3]=[O:4]
broken C1–C3, O4–H5; formed O2–H5
ΔE = 213 ± 1 kJ/mol

CC(=[CH2:1])[C:2](=C=O)[CH2:3][OH:4]>>CC([CH3:1])=[C:2]=C=O.[CH2:3]=[O:4]
broken C2–C3, O4–H5; formed C1–H5
ΔE = 134 ± 1 kJ/mol

CC(C(=[C:2]=O)[CH2:3]O)=[CH2:1]>>CC(=C1[C:2](=O)[CH:3]1O)[CH3:1]
broken C3–H4; formed C1–H4, C2–C3
ΔE = 119 ± 1 kJ/mol

C=C(C)[C:1](C[OH:3])=[C:2]=O>>C=C(C)[CH:1]1C[O:3][C:2]1=O
broken O3–H4; formed C1–H4, C2–O3
ΔE = -56 ± 1 kJ/mol

C=C(C)[C:1](=C=O)[CH2:2][OH:3]>>C=C(C)[CH:1]=C=O.[CH2:2]=[O:3]
broken C1–C2, O3–H4; formed C1–H4
ΔE = 80 ± 1 kJ/mol

BC[C:1](OC)([OH:2])[Cl:3]>>BC[C:1](OC)=[O:2].[ClH:3]
broken C1–Cl3, O2–H4; formed Cl3–H4
ΔE = -27 ± 2 kJ/mol

B[CH2:1][C:2](O)(OC)[Cl:3]>>B/[CH:1]=[C:2](\O)OC.[ClH:3]
broken C1–H4, C2–Cl3; formed Cl3–H4
ΔE = 15 ± 2 kJ/mol

C[O:4][C:2](Cl)(C[BH2:1])[OH:3]>>C[OH+:4][BH2-:1]C[C:2](Cl)=[O:3]
broken C2–O4, O3–H5; formed B1–O4, O4–H5
ΔE = -88 ± 2 kJ/mol

[BH3-][O+](C)C(=O)OCc1cc[c:1]([N+:2]([O-])=[O:3])cc1>>[BH3-][O+](C)C(=O)OCc1cc[c:1]([O:3][N:2]=O)cc1
broken C1–N2; formed C1–O3
ΔE = 6 ± 5 kJ/mol

C[N:1]1[O:2][C:3]1(C)[CH3:4]>>C[N:1]([C:3](C)=[O:2])[CH3:4]
broken N1–O2, C3–C4; formed N1–C4
ΔE = -237 ± 2 kJ/mol

CC1(C)[N:2]([CH3:1])[O:3]1>>CC(C)([N:2]=[CH2:1])[OH:3]
broken C1–H4, N2–O3; formed O3–H4
ΔE = -174 ± 2 kJ/mol

CN1[O:1][C:2]1(C)[CH3:3]>>CN([OH:1])[C:2](C)=[CH2:3]
broken O1–C2, C3–H4; formed O1–H4
ΔE = -8 ± 2 kJ/mol

C[N:1]1O[C:2]1(C)[CH3:3]>>C[NH:1]O[C:2](C)=[CH2:3]
broken N1–C2, C3–H4; formed N1–H4
ΔE = 2 ± 2 kJ/mol